Lowest calculated barriers found (gas phase, electronic energies; products apart; closed-shell steps only)

product, barrier, reaction energy (kcal/mol)

# COCC(=O)OCc1cccs1
C=C1SC=CC1OC(=O)COC	51 ± 1	18 ± 1  ([3,3] sigmatropic shift)
CO/C=C1\OCC2(CC=CS2)O1	69 ± 1	37 ± 1
C.O=CC(=O)OCc1cccs1	89 ± 2	4 ± 1  (loss of methane)

---

# C[Si](C)(C)COC(=O)CC(F)(F)F
C[Si](C)(C)CO/C(O)=C\C(F)(F)F	69 ± 1	27 ± 1  ([1,3] hydrogen shift)
C[Si](C)(C)COC(=O)C=C(F)F.F	72 ± 1	29 ± 1  (loss of hydrogen fluoride)
C[Si](C)(C)CO.O=C=CC(F)(F)F	74 ± 1	43 ± 1
C[Si]1(C)COC(O)(CC(F)(F)F)C1	85 ± 1	9 ± 1

---

# NCCC(=O)OCB(O)O
NC/C=C(\O)OCB(O)O	51 ± 1	23 ± 1
NCCC1(O)OCB(O)O1	52 ± 1	11 ± 1
NCCC(=O)OB(O)CO	66 ± 1	10 ± 1
NCC=C=O.OCB(O)O	81 ± 1	42 ± 1
C=N.CC(=O)OCB(O)O	101 ± 1	22 ± 1

---

# CN(C)COC(=O)Cc1ccc(C#N)cc1
CN(C)C=O.N#Cc1ccc(C[C]O)cc1	103 ± 1	63 ± 1

---

# COC(=O)CN(C)C
C=C(O)OC.C=NC	70 ± 1	37 ± 1
CO/C(O)=C\N(C)C	74 ± 1	29 ± 1  ([1,3] hydrogen shift)
CN(C)C=C=O.CO	77 ± 1	45 ± 1  (loss of methanol)
CN1CC(=O)C1.CO	89 ± 1	38 ± 1  (loss of methanol)
COC1(O)CN(C)C1	89 ± 1	26 ± 1

---

# CC(C)(C)COC(=O)COP(=O)(O)O
CC(C)(C)COC1(O)COP(=O)(O)O1	30 ± 1	16 ± 1
CC(C)(CO)CC(=O)COP(=O)(O)O	95 ± 1	11 ± 1

---

# O=C(COP(=O)(O)O)OCC(F)(F)F
O=P1(O)OCC(O)(OCC(F)(F)F)O1	30 ± 1	14 ± 1
O=P(O)(O)O/C=C(\O)OCC(F)(F)F	43 ± 1	26 ± 1
O=C1COP(O)(O)(OCC(F)(F)F)O1	49 ± 1	14 ± 1
O=C(O)COP(=O)(O)OCC(F)(F)F	88 ± 1	7 ± 1

---

# O=C(CC1CCC1)OCBr
O/C(=C/C1CCC1)OCBr	75 ± 1	24 ± 1  ([1,3] hydrogen shift)
C=C(CC)CC(=O)OCBr	82 ± 2	-4 ± 1
CCC/C=C\C(=O)OCBr	86 ± 1	-4 ± 1
C=O.O=CC[C@@H]1CC[C@@H]1Br	90 ± 1	31 ± 1  (loss of formaldehyde)
O=CBr.O[C]CC1CCC1	96 ± 1	78 ± 1